Loss of hydrogen sulfide, calculated barrier and reaction energy (gas phase, no zero-point energy; products apart; closed-shell steps only)

(barrier, reaction energy; kcal/mol)
NC(S)(OC[SiH3])C(=O)O → N=C(OC[SiH3])C(=O)O.S: 40.4 ± 0.6, +7.8 ± 0.6
C=C(S)C#CNCON → C=C=C=C=NCON.S: 58.3 ± 0.6, +24.8 ± 0.7
FC[C@@H]1CCS[C@H]1S → FCC1[CH-][S+]=CC1.S: 64.2 ± 2.1, +55.6 ± 0.6
SC1(CCl)C=CC1 → Cl/C=C1\C=CC1.S: 68.0 ± 2.1, +21.2 ± 0.5
CC(S)CS → CC1CS1.S: 72.0 ± 0.4, +17.6 ± 0.4
SC(Br)CCCl → ClC/C=C\Br.S: 72.5 ± 0.5, +22.3 ± 0.4
C=CCC(Br)CCS → C=CCC(Br)C=C.S: 73.9 ± 0.6, +21.1 ± 0.6
CC(C#N)CS → C=C(C)C#N.S: 74.0 ± 0.4, +19.1 ± 0.4
C/N=C1\CC1S → CN=C1C=C1.S: 76.3 ± 0.4, +34.0 ± 0.4
C=C(NS)/C(N)=C/CN → N=C1CC(CN)C1=N.S: 95.0 ± 0.7, +11.4 ± 0.6